Calculated reactions (gas phase, electronic energies; relative to separate molecules; closed-shell steps only; from a machine-learned potential, ±0.8 kcal/mol)

Start: C/C=C/C(C)F.CC(F)NN
* CC[C@H](NN[C@@H](C)F)[C@@H](C)F, barrier 63.8 kcal/mol  (addition)
* CC[C@H]([C@H](C)F)N(N)[C@H](C)F, barrier 84.9 kcal/mol  (addition)
* C[C@@H](C[C@H](C)F)[C@](C)(F)NN, barrier 87.5 kcal/mol  (addition)